Calculated relative energies of isomers, kcal/mol (electronic energies, gas phase; best shapes found; from a machine-learned potential)

| isomer | energy |
|---|---|
| C=C1OBSC(C(C)=O)O1 | 0.0 |
| C=C1OBC(S)(C(C)=O)O1 | 13.8 ± 0.7 |
| BOC(=C)OC(=S)C(C)=O | 37.5 ± 0.7 |
| BOC(=C)OC(=S)C(=C)O | 41.0 ± 0.7 |

| isomer | energy |
|---|---|
| C=CC1=C(F)C=CC1 | 0.0 |
| C=CC1=CC=CC1F | 5.2 ± 0.6 |
| C=C=C1CC=CC1F | 19.0 ± 0.6 |
| C#C[C@]12CC[C@H]1[C@H]2F | 49.0 ± 0.6 |

| isomer | energy |
|---|---|
| Cc1np(O)ccc1=S | 0.0 |
| C=C1NP(O)C=CC1=S | 2.7 ± 0.6 |
| CC1=C([S-])C=CP(#[O+])N1 | 6.2 ± 2.1 |
| C=CC(=S)/C(C)=N\P=O | 12.2 ± 0.6 |
| CC1=NP2C=CC1(S)O2 | 14.4 ± 0.6 |
| C=C1C(=S)CC2N1P2O | 18.8 ± 0.6 |
| CC1=C([S-])CC2[O+]=P2=N1 | 23.4 ± 0.6 |
| CC1(O)N=PC=CC1=S | 28.2 ± 0.6 |
| C=C1N=P(O)=CC=C1S | 32.2 ± 0.6 |

| isomer | energy |
|---|---|
| C/C(=C\[SiH3])[Si](C)(N)S | 0.0 |
| C[C@]1(C[SiH3])S[Si@@]1(C)N | 4.7 ± 0.6 |
| C[C@]1(C[SiH3])N[Si@@]1(C)S | 29.4 ± 0.6 |